Lowest calculated barriers found (gas phase, electronic energies; products apart; from a machine-learned potential, ±0.03 eV)

COCC(=O)N(C[SiH3])OC
* C=NC(=O)COC.CO[SiH3], barrier 1.59 eV   ΔE = -1.47 eV
* COCC1O[SiH2]CN1OC, barrier 2.20 eV   ΔE = -1.01 eV
* C=O.COC/C(O)=N\C[SiH3], barrier 2.24 eV   ΔE = -0.55 eV  (loss of formaldehyde)
* C=O.COC/C(O)=N/C[SiH3], barrier 2.41 eV   ΔE = -0.45 eV  (loss of formaldehyde)
* CO.COCC(=O)/N=C\[SiH3], barrier 2.65 eV   ΔE = -0.47 eV  (loss of methanol)
* CO/C=C(/O)N(C[SiH3])OC, barrier 3.01 eV   ΔE = +1.09 eV  ([1,3] hydrogen shift)